Calculated reactions (electronic energies, gas phase; relative to separate molecules; closed-shell steps only; machine-learned potential)

From C=CC=C(C)C.CC(Cl)CS
→ C/C=C\C(C)(C)SCC(C)Cl: barrier 34.1 ± 0.8 kcal/mol
→ CC(Cl)C=S.CCC=C(C)C: barrier 43.4 ± 0.8 kcal/mol
→ CC(C)/C=C\C[C@@H](S)[C@H](C)Cl: barrier 52.3 ± 2.1 kcal/mol
→ C=CCC(C)(C)C(C)(Cl)CS: barrier 86.8 ± 0.8 kcal/mol


From C=C(Cl)C(C)(C)C(C)=N
→ CC1(C)[C@]2(C)NC[C@]12Cl: barrier 63.7 ± 2.1 kcal/mol
→ CC1(Cl)CC(=N)C1(C)C: barrier 65.8 ± 2.1 kcal/mol
→ C#CC(C)(C)C(C)=N.Cl: barrier 67.9 ± 0.6 kcal/mol
→ C=C1NCC(Cl)C1(C)C: barrier 73.2 ± 2.1 kcal/mol
→ CC1=NCC(Cl)C1(C)C: barrier 94.1 ± 0.6 kcal/mol
→ C=C(Cl)C(C)C.CC#N: barrier 97.4 ± 0.8 kcal/mol
→ C.C=C(Cl)C(C)(C)C#N: barrier 100.2 ± 0.7 kcal/mol


From C#CC1=C=CC=C(OC)S1
→ C#CC#C/C=C\C(=S)OC: barrier 13.5 ± 0.7 kcal/mol
→ C#CC1=CC=C=C(OC)S1: barrier 99.6 ± 0.8 kcal/mol


From C=C=C1OOC1=C=O.O=C(F)C(O)Cl
→ C=C1O[C@@](F)([C@H](O)Cl)C(=O)C2=C1OO2: barrier 23.0 ± 1.0 kcal/mol
→ C=C=C1OO[C@@]12O[C@@](F)([C@H](O)Cl)C2=O: barrier 23.3 ± 2.2 kcal/mol
→ C=C=C1OO/C1=C(\O)OC(Cl)C(=O)F: barrier 32.2 ± 1.0 kcal/mol


From CCPC(CO)NC=N
→ CCP[C@@H]1CO[C@@H](N)N1: barrier 38.0 ± 0.6 kcal/mol
→ CCPC(CO)/N=C/N: barrier 51.5 ± 0.6 kcal/mol
→ C=C(NC=N)PCC.O: barrier 60.0 ± 0.7 kcal/mol
→ CC/P=C/CO.N=CN: barrier 67.2 ± 0.6 kcal/mol
→ CCPCC=O.N=CN: barrier 80.8 ± 0.6 kcal/mol


From C=C1C/C1=C/C.C=NC(=S)SN
→ C/C=C1/CC12CN=C(SN)SC2: barrier 17.1 ± 0.8 kcal/mol
→ C=CC1(CNC(=S)SN)CC1=C: barrier 25.5 ± 0.8 kcal/mol
→ C=C1/C(=C\C)C1C/N=C(\S)SN: barrier 36.9 ± 0.8 kcal/mol
→ C=N[C@@H](SN)S[C@H](C)C1=CC1=C: barrier 39.2 ± 0.9 kcal/mol
→ C=NC(=S)SNC1(CC)CC1=C: barrier 60.5 ± 0.8 kcal/mol


From CC/C=C(/C)[C@@H](C)[C@@H](C)O
→ C/C=C(\C)CCC.CC=O: barrier 42.9 ± 0.4 kcal/mol
→ C=CC(C)/C(C)=C\CC.O: barrier 80.3 ± 0.4 kcal/mol
→ C.C=C/C(C)=C(/C)C(C)O: barrier 81.2 ± 2.0 kcal/mol
→ C.C/C=C\C(C)=C/C(C)O: barrier 92.6 ± 0.4 kcal/mol


From NOC(=O)C#CF
→ N=O.O=C=C=CF: barrier 49.9 ± 0.5 kcal/mol
→ NOC(F)=C=C=O: barrier 52.0 ± 0.5 kcal/mol


From C=C[C@@]1(CO)C[C@@H]2C=C2N1
→ C/C=C1/CC2C=C2N1.C=O: barrier 45.0 ± 0.7 kcal/mol
→ C[C@@H]1OC[C@@]12C[C@@H]1C=C1N2: barrier 71.3 ± 0.7 kcal/mol


From CC/C=C\SC(S)CC
→ CCC=S.CCCC=S: barrier 34.8 ± 0.7 kcal/mol
→ CC/C=C\S.CCC=S: barrier 42.6 ± 0.7 kcal/mol
→ CC.CC/C=C\SC=S: barrier 79.9 ± 0.6 kcal/mol


From C=C(C)OCNF
→ C=NF.CC(C)=O: barrier 34.1 ± 0.5 kcal/mol
→ C=C(C)OC=N.F: barrier 50.5 ± 0.5 kcal/mol
→ C=C(C)OC(N)F: barrier 54.6 ± 0.5 kcal/mol
→ C=C(C)O.C=NF: barrier 56.2 ± 0.5 kcal/mol
→ CC1(F)CNCO1: barrier 67.0 ± 2.2 kcal/mol


From CCC(P)O/C(C)=C(/C)N
→ C/C(N)=C(\C)OC=P.CC: barrier 92.1 ± 0.7 kcal/mol
→ C[C@@H](N)[C@@]1(C)CC[C@H](P)O1: barrier 99.6 ± 0.8 kcal/mol